[R]CS(=O)(=O)O ([1,3] hydrogen shift): computed barriers for 31 substituents R (gas phase, no zero-point energy; closed-shell steps only; lowest routes found)

R = 2-thienyl: O=S(=O)(O)Cc1cccs1 → O=S(O)(O)=Cc1cccs1

R,barrier / kJ/mol,reaction energy / kJ/mol
oxiranyl,300 ± 2,202 ± 2
fluoromethyl,283 ± 2,191 ± 2
chloromethyl,284 ± 2,186 ± 2
vinyl,297 ± 2,195 ± 2
cyano,263 ± 2,167 ± 2
4-cyanophenyl,299 ± 4,194 ± 4
hydroxy,299 ± 2,240 ± 2
difluoromethyl,272 ± 2,183 ± 2
2-oxopropyl,288 ± 3,202 ± 3
allyl,300 ± 2,214 ± 2
cyclobutyl,300 ± 3,211 ± 3
methylsulfonyl,254 ± 3,158 ± 3
trifluoromethyl,277 ± 3,190 ± 3
amino,298 ± 2,225 ± 2
2-thienyl,286 ± 3,203 ± 3
methoxymethyl,298 ± 2,203 ± 2
trimethylsilyl,274 ± 3,178 ± 3
isopropyl,296 ± 2,213 ± 2
aminomethyl,299 ± 2,213 ± 2
acetoxy,316 ± 3,230 ± 3
carbamoyl,289 ± 2,194 ± 2
trifluoromethoxy,283 ± 3,220 ± 3
2-hydroxyethyl,299 ± 2,192 ± 2
formyl,266 ± 2,163 ± 2
hydroxymethyl,274 ± 2,193 ± 2
4-fluorophenyl,287 ± 4,202 ± 4
ethynyl,271 ± 2,180 ± 2
silyl,269 ± 2,171 ± 2
bromo,289 ± 2,211 ± 2
cyclopropyl,294 ± 2,212 ± 2
isopropenyl,292 ± 2,196 ± 2